Computed reactions, easiest found (gas phase, electronic energies; reactants and products apart; closed-shell steps only; from a machine-learned potential)

reaction, barrier, reaction energy (kJ/mol)
CC1CCC1(CO)CO>>C=C(CO)CO.C=CC,327 ± 9,95 ± 2
CC1CCC1(CO)CO>>C[C@H]1CC[C@@](O)(CO)C1,374 ± 2,-96 ± 2
CC1CCC1(CO)CO>>CC1CC/C1=C\O.CO,385 ± 9,108 ± 2
CC1CCC1(CO)CO>>C=O.C[C@H]1CC[C@H]1CO,392 ± 2,95 ± 2
C=NC(=O)F.O=C1BOC1F>>C=N/C(F)=[O+]\[BH-]1OC(F)C1=O,-27 ± 3,-30 ± 3
C=NC(=O)F.O=C1BOC1F>>O=C1C/N=C(/F)OBOC1F,31 ± 3,-264 ± 3
C=NC(=O)F.O=C1BOC1F>>C=N[C@]1(F)OBO[C@H](F)C1=O,60 ± 3,-242 ± 3
O/C=C(/CS)C(F)=S>>O=C/C(CS)=C(/F)S,40 ± 2,29 ± 2
O/C=C(/CS)C(F)=S>>F.O=CC(=C=S)CS,107 ± 2,82 ± 2
O/C=C(/CS)C(F)=S>>OC1SC/C1=C(/F)S,236 ± 9,83 ± 2
O/C=C(/CS)C(F)=S>>O/C=C1/CSC1(F)S,238 ± 9,69 ± 2
O/C=C(/CS)C(F)=S>>OCC1(C(F)=S)CS1,265 ± 9,38 ± 2
C#C/C(Cl)=N\C(C)CC>>C=C=C(Cl)/N=C(\C)CC,173 ± 3,0 ± 3
C#C/C(Cl)=N\C(C)CC>>C#CC(Cl)/N=C\C.C=C,279 ± 3,151 ± 3
C#C/C(Cl)=N\C(C)CC>>C=C1C(Cl)=N[C@H](C)[C@@H]1C,288 ± 9,-155 ± 3
C#C/C(Cl)=N\C(C)CC>>CC=C=C(Cl)/N=C/CC,309 ± 3,-9 ± 3
C#C/C(Cl)=N\C(C)CC>>C/C=N\C(Cl)=C=CCC,324 ± 3,9 ± 3
CC(C)=C(F)C(C)Cl>>C=C(C)/C(F)=C/C.Cl,169 ± 2,62 ± 2
CC(C)=C(F)C(C)Cl>>CC(C)=C(F)CCCl,302 ± 3,0 ± 2
CC(C)=C(F)C(C)Cl>>C/C(Cl)=C(/F)C(C)C,343 ± 2,8 ± 2
C=NN(C)C(C)C(C)C>>C#N.CNC(C)C(C)C,236 ± 3,-39 ± 3
C=NN(C)C(C)C(C)C>>C.C#[N+][N-]C(C)C(C)C,319 ± 3,140 ± 3
C=NN(C)C(C)C(C)C>>C=CC(C)C.C=NNC,327 ± 3,91 ± 3
C=NN(C)C(C)C(C)C>>C=NNC.CC=C(C)C,337 ± 3,78 ± 3
C=NN(C)C(C)C(C)C>>C.C=NN(C)C=C(C)C,471 ± 3,74 ± 3
NCCC1CN1.SC=C1CCC1>>NC[C@H]([C@@H]1CN1)[C@H](S)C1CCC1,403 ± 4,-94 ± 4
CC(C)(C=C=O)C(N)=O>>CC1=CC(=O)OC1(C)N,187 ± 3,-59 ± 3
CC(C)(C=C=O)C(N)=O>>CC(C)(C=C=O)C(=N)O,196 ± 3,50 ± 3
CC(C)(C=C=O)C(N)=O>>CC1(C)CC(=O)NC1=O,211 ± 3,-140 ± 3
CC(C)(C=C=O)C(N)=O>>CC1(C)C=C(O)NC1=O,219 ± 3,-37 ± 3
CC(C)(C=C=O)C(N)=O>>CC(C)C=C=O.N=C=O,364 ± 3,73 ± 3
C/C(Cl)=C(\C)Br.NC1CCN1S>>C[C@H](Cl)[C@@](C)(Br)SN1CC[C@H]1N,162 ± 4,-96 ± 4
C=C(F)N=C=O.CSCCCP>>CSCCCPC/C(F)=N\C=O,169 ± 4,-74 ± 4
C=C(F)N=C=O.CSCCCP>>CSCCC(P)C(=O)/N=C(\C)F,230 ± 4,-95 ± 4
C=C(F)N=C=O.CSCCCP>>O=C/N=C(/F)CCSCCCP,269 ± 4,-56 ± 4
CNC1N=C=C(C)N1C>>C/N=C(\C)[C]/N=C\NC,52 ± 3,-21 ± 3
CNC1N=C=C(C)N1C>>CN/C=[N+](\C)[C-](C)C#N,77 ± 9,-99 ± 3
CNC1N=C=C(C)N1C>>CN/C=[N+](/C)[C-](C)C#N,95 ± 9,-113 ± 3
CNC1N=C=C(C)N1C>>C=N.Cc1cncn1C,194 ± 3,-216 ± 3
CNPC(C)(C)C(Br)CCl>>CC(C)=C(Br)CCl.CNP,253 ± 3,106 ± 3
CNPC(C)(C)C(Br)CCl>>CNP=C(C)C.ClCCBr,351 ± 9,75 ± 3
CNPC(C)(C)C(Br)CCl>>C.CN/P=C(\C)C(Br)CCl,371 ± 9,55 ± 3